Isomers, calculated energies in kcal/mol (electronic energies, gas phase; best shapes found)

| isomer | energy |
|---|---|
| C[SiH2]/C(NCN)=C(\C)C=O | 0.0 |
| C[SiH2]/C(=N\CN)C(C)C=O | 7.6 ± 0.7 |
| C[SiH2]C(=N\CN)/C(C)=C/O | 13.6 ± 0.7 |
| C[SiH2]C1=C(C)C(O)N1CN | 21.2 ± 0.7 |

| isomer | energy |
|---|---|
| C=CO[SiH2]C | 0.0 |
| C[SiH2]CC=O | 12.1 ± 0.3 |
| C[SiH2]/C=C\O | 19.5 ± 0.3 |
| C[SiH-]CC=[OH+] | 57.8 ± 0.3 |

| isomer | energy |
|---|---|
| C/C=C(/C)C(=O)F | 0.0 |
| C=CC(C)C(=O)F | 4.0 ± 0.5 |
| C=C/C(C)=C(\O)F | 21.5 ± 0.5 |
| CC1=CCC1(O)F | 26.2 ± 0.5 |

| isomer | energy |
|---|---|
| C=NCC1(C=C=CCl)CN1 | 0.0 |
| CN1CC(CN)=C1C#CCl | 8.0 ± 0.7 |
| C/N=C1/CN(C)C1C#CCl | 8.4 ± 0.7 |
| CN(C=C=CCl)CC1=NC1 | 13.6 ± 0.7 |
| CN1C[C@]2(CN2)[C@@H]1C#CCl | 19.9 ± 0.7 |
| CN(CC#CCl)CC1=NC1 | 23.4 ± 0.7 |
| CN(C)C(C#CCl)C1=NC1 | 25.3 ± 0.7 |

| isomer | energy |
|---|---|
| C=NCC#C/C=C\C | 0.0 |
| C=CC=C=CCN=C | 2.5 ± 0.6 |
| C=NC=C=C=CCC | 8.7 ± 0.6 |
| CC=C=C=C1CN1C | 32.1 ± 0.6 |

| isomer | energy |
|---|---|
| CN1CC(=O)C=C(N)C1 | 0.0 |
| CN1CC(=N)C=C(O)C1 | 10.3 ± 0.7 |
| CN(C)CC(N)=C=C=O | 33.8 ± 0.7 |
| CN1CC(N)=C=C(O)C1 | 47.0 ± 0.7 |

| isomer | energy |
|---|---|
| C/C([NH+]=S)=C(\[S-])CP(C)C | 0.0 |
| C/C(=N/S)C(=S)CP(C)C | 4.0 ± 2.1 |
| CC1/C(=C\P(C)C)SN1S | 22.8 ± 2.1 |
| CC(N=S)C(=S)CP(C)C | 24.0 ± 2.1 |

| isomer | energy |
|---|---|
| N#C/C(=C\N)C1(CF)CS1 | 0.0 |
| N#C[C@@H](C=N)[C@]1(CF)CS1 | 8.9 ± 0.7 |
| N=C[C@]1([C@]2(CF)CS2)C=N1 | 44.2 ± 0.7 |
| C=C(CF)SC1N=C1C=N | 51.0 ± 0.7 |

| isomer | energy |
|---|---|
| O=C=C1C=CSS1 | 0.0 |
| O=C1S/C1=C\C=S | 14.1 ± 0.5 |
| O=CC1=C=CSS1 | 25.6 ± 0.5 |
| [O-]C1=C2C3C1S[S+]23 | 57.8 ± 0.5 |

| isomer | energy |
|---|---|
| C#C/C(=C/N)C(C)=O | 0.0 |
| C#CC(C=N)C(C)=O | 15.9 ± 0.6 |
| C#C/C(C=N)=C(\C)O | 19.2 ± 0.6 |